Computed reactions and their energies (electronic energies, gas phase; reactants and products apart; closed-shell steps only; machine-learned potential, ±0.7 kcal/mol)

{"reactant": "C=C(F)C(C)(F)SS", "reactions_kcal_mol": [{"product": "C[C@@]1(F)S(=S)[C@@]1(C)F", "reaction_energy": 15.4}, {"product": "CC1(F)S(=S)C1(C)F", "reaction_energy": 14.8}, {"product": "C=C(F)C(=C)SS.F", "reaction_energy": 12.8, "type": "loss of hydrogen fluoride"}, {"product": "C#CC(C)(F)SS.F", "reaction_energy": 29.3, "type": "loss of hydrogen fluoride"}]}

{"reactant": "CCC1COP1.NCSC=S", "reactions_kcal_mol": [{"product": "CC[C@@H]1COPS[C@@H]1SCN", "reaction_energy": -42.4}]}

{"reactant": "CCO/C=C(\\CCl)NOC", "reactions_kcal_mol": [{"product": "C=O.CCOCC(=N)CCl", "reaction_energy": -24.8, "type": "loss of formaldehyde"}]}

{"reactant": "C=C/C(C)=C1\\COC(=N)C1", "reactions_kcal_mol": [{"product": "C/C=C(/C)C1=COC(=N)C1", "reaction_energy": -1.4, "type": "[1,5] hydrogen shift"}, {"product": "C=CC1(C)NC(=O)CC1=C", "reaction_energy": -14.8, "type": "[3,3] sigmatropic shift"}, {"product": "C=C/C(C)=C(\\CO)CC#N", "reaction_energy": 7.1}]}